Reactions found by calculation (gas phase, electronic energies; reactants and products apart; closed-shell steps only)

O[C@H:5]1[C@H:3]([CH2:2]N=[CH2:1])[CH2:4]1 → O[CH:5]([CH2:1]N=[CH2:2])[CH:3]=[CH2:4] (rearrangement): broken C2-C3, C4-C5; formed C1-C5; activation energy 58.2 ± 0.5 kcal/mol, ΔE -8.8 ± 0.5 kcal/mol

O[C@H]1[C@H:3]([CH2:2]N=[CH2:1])[CH2:4]1 → N([CH3:1])=[CH2:2].OC1[CH:3]=[CH:4]1 (fragmentation): broken C2-C3, C4-H5; formed C1-H5; activation energy 68.5 ± 0.5 kcal/mol, ΔE 46.3 ± 0.5 kcal/mol

C=NC[C@H:1]1C[C@@H:2]1[OH:3] → C=NC[CH2:1]C[CH:2]=[O:3] (rearrangement): broken C1-C2, O3-H4; formed C1-H4; activation energy 71.9 ± 0.5 kcal/mol, ΔE -18.3 ± 0.5 kcal/mol

C=NC[C@@H]1[CH2:1][C@H:2]1[OH:3] → C=NCC1[CH:1]=[CH:2]1.[OH2:3] (loss of water): broken C1-H4, C2-O3; formed O3-H4; activation energy 82.9 ± 0.5 kcal/mol, ΔE 37.7 ± 0.5 kcal/mol

C=NC[C@@H:1]1C[C@H:2]1[OH:3] → C=NC[C:1]1=[CH:2]C1.[OH2:3] (loss of water): broken C1-H4, C2-O3; formed O3-H4; activation energy 85.2 ± 0.5 kcal/mol, ΔE 36.6 ± 0.5 kcal/mol

C[C@H](P)[C@H:1](N)[CH2:2][F:3] → CC(P)[C:1](N)=[CH2:2].[FH:3] (loss of hydrogen fluoride): broken C1-H4, C2-F3; formed F3-H4; activation energy 63.7 ± 0.5 kcal/mol, ΔE 6.3 ± 0.5 kcal/mol

C[C@H:1](P)[C@@H:2](CF)[NH2:3] → C/[C:1](P)=[CH:2]/CF.[NH3:3] (loss of ammonia): broken C1-H4, C2-N3; formed N3-H4; activation energy 73.0 ± 0.5 kcal/mol, ΔE 15.0 ± 0.5 kcal/mol

C[C@H](P)[C@H]([NH2:1])[CH2:2]F → C[C@H](P)[C@H]([NH3+:1])[CH-:2]F ([1,3] hydrogen shift): broken C2-H3; formed N1-H3; activation energy 73.0 ± 0.5 kcal/mol, ΔE 67.0 ± 0.5 kcal/mol

C[C@H](P)[C@H:1]([NH2:2])[CH2:3]F → CC(P)/[CH:1]=[CH:3]\F.[NH3:2] (loss of ammonia): broken C1-N2, C3-H4; formed N2-H4; activation energy 75.5 ± 0.5 kcal/mol, ΔE 14.6 ± 0.5 kcal/mol

C[C@H:1]([PH2:2])[C@H:3](N)CF → C[CH:1]=[PH:2].N[CH2:3]CF (fragmentation): broken C1-C3, P2-H4; formed C3-H4; activation energy 82.6 ± 0.5 kcal/mol, ΔE 22.6 ± 0.5 kcal/mol

N[C@@H]([C@@H](P)[CH3:1])[CH2:2][F:3] → N[C@H]1[C@@H](P)[CH2:1][CH2:2]1.[FH:3] (loss of hydrogen fluoride): broken C1-H4, C2-F3; formed C1-C2, F3-H4; activation energy 93.6 ± 0.5 kcal/mol, ΔE 14.9 ± 0.5 kcal/mol

C=N[C@:1]1(C)[CH2:2][C@H:3](C)[O:4]1 → C=N[C:1](C)=[CH2:2].C[CH:3]=[O:4] (retro-[2+2] cycloaddition): broken C1-O4, C2-C3; activation energy 49.3 ± 0.6 kcal/mol, ΔE 13.3 ± 0.6 kcal/mol

C=N[C@:1]1(C)[CH2:2][C@H:3](C)[O:4]1 → C=N[C:1](C)=[O:4].C[CH:3]=[CH2:2] (retro-[2+2] cycloaddition): broken C1-C2, C3-O4; activation energy 61.2 ± 0.6 kcal/mol, ΔE 6.1 ± 0.6 kcal/mol

CSSC(C)[OH:1].NO[C:2]1=[CH:3]N1 → CSS[C@@H](C)[O:1][C@:2]1(ON)N[CH2:3]1 (addition): broken O1-H4; formed O1-C2, H4-C3; activation energy 24.8 ± 0.8 kcal/mol, ΔE -62.9 ± 0.8 kcal/mol

C/[C:1](F)=C(\P)[OH:2].Cn1cn[n:3][cH:4]1 → CN1C=N[N:3]([C:1](C)(F)C(P)=[O:2])[CH2:4]1 (addition): broken O2-H5; formed C1-N3, H5-C4; activation energy 44.2 ± 0.8 kcal/mol, ΔE -1.0 ± 0.8 kcal/mol

CC[C:1]1=[CH:2]OC1.OC[C@H:3]1C2=[CH:4][C@@H]21 → CC[C@H:1]1CO[C@@H:2]1[C@H:4]1C2=[C:3](CO)[C@H]21 (addition): broken C3-H5; formed C1-H5, C2-C4; activation energy 19.4 ± 0.5 kcal/mol, ΔE -30.9 ± 0.5 kcal/mol

CC[C@@]1(C)[CH2:1][C@:2]1(C)[OH:3] → CCC(C)([CH3:1])[C:2](C)=[O:3] (rearrangement): broken C1-C2, O3-H4; formed C1-H4; activation energy 67.4 ± 0.3 kcal/mol, ΔE -21.7 ± 0.3 kcal/mol

CC[C@:1]1([CH3:2])[C@@](C)(O)[CH2:3]1 → CC[C:1](C(C)(O)[CH3:3])=[CH2:2] (rearrangement): broken C1-C3, C2-H4; formed C3-H4; activation energy 72.7 ± 0.3 kcal/mol, ΔE -8.0 ± 0.3 kcal/mol

CC[C@@]1(C)[CH2:1][C@@:2]1(O)[CH3:3] → CCC(C)([CH3:1])[C:2](O)=[CH2:3] (rearrangement): broken C1-C2, C3-H4; formed C1-H4; activation energy 73.0 ± 2.0 kcal/mol, ΔE -10.8 ± 0.3 kcal/mol

CC[C@@]1(C)C[C@:1]1([CH3:2])[OH:3] → CCC1(C)C[C:1]1=[CH2:2].[OH2:3] (loss of water): broken C1-O3, C2-H4; formed O3-H4; activation energy 76.3 ± 0.3 kcal/mol, ΔE 23.3 ± 0.3 kcal/mol

CC[C@@]1(C)[CH2:1][C@:2]1(C)[OH:3] → CCC1(C)[CH:1]=[C:2]1C.[OH2:3] (loss of water): broken C1-H4, C2-O3; formed O3-H4; activation energy 82.7 ± 0.4 kcal/mol, ΔE 35.1 ± 0.3 kcal/mol

CCC[C@@](C)(CC)[C@H:1]([CH3:2])[F:3] → CCCC(C)(CC)[CH:1]=[CH2:2].[FH:3] (loss of hydrogen fluoride): broken C1-F3, C2-H4; formed F3-H4; activation energy 58.9 ± 0.7 kcal/mol, ΔE 15.9 ± 0.7 kcal/mol